Loss of hydrogen sulfide, calculated barrier (gas phase, electronic energies; closed-shell steps only)

(barrier; kcal/mol)
C=CNC(O)(S)OCCl | C=C/N=C(\O)OCCl.S | 34 ± 1
OP(S)C1=C=CCCO1 | O=PC1=C=CCCO1.S | 43 ± 1
CC(=O)NC(C)S | C/C=N/C(C)=O.S | 53 ± 1
CC(=C=CCO)C(=N)S | CC(=C=CCO)C#N.S | 56 ± 1
S=COC1(S)CCP1 | S.S=COC1=PCC1 | 58 ± 1
N=CCS | C1=NC1.S | 96 ± 2